Computed activation energies (gas phase, electronic energies; relative to separate molecules; closed-shell steps only)

# C#[N+][O-].OCC1CO1
  [CH]N(CO)OCC=O   barrier 78.8 ± 0.6 kcal/mol

# OC[SiH]1C2=C1O2
  OC/[SiH]=C1/[C]O1   barrier 6.2 ± 0.4 kcal/mol
  O=[C-]/C=[Si]1/C[OH+]1   barrier 8.0 ± 2.0 kcal/mol

# CS(=O)CO.Cl
  CSO.OCCl   barrier 37.6 ± 0.5 kcal/mol

# CC(=O)CC(=S)OCS(C)(=O)=O
  C/C(O)=C/C(=S)OCS(C)(=O)=O   barrier 55.0 ± 0.9 kcal/mol
  CC(=O)/C=C(\S)OCS(C)(=O)=O   barrier 58.7 ± 0.8 kcal/mol
  CC1(O)CC(=S)OC=S(C)(=O)O1   barrier 60.0 ± 0.8 kcal/mol
  C=S1(=O)COC(S)(CC(C)=O)O1   barrier 61.7 ± 0.9 kcal/mol
  C=S(=O)(O)COC(=S)CC(C)=O   barrier 71.2 ± 0.8 kcal/mol
  C/C(O)=C\C(=S)OCS(C)(=O)=O   barrier 71.6 ± 0.8 kcal/mol
  CC(=O)C=C=S.CS(=O)(=O)CO   barrier 73.2 ± 0.8 kcal/mol

# O=[N+]([O-])COC(=S)CC(F)(F)F
  FC(F)(F)CC12OCN(OS1)O2   barrier 41.2 ± 0.9 kcal/mol
  C=O.O=NSC(=O)CC(F)(F)F   barrier 52.0 ± 0.8 kcal/mol
  C=O.O=NOC(=S)CC(F)(F)F   barrier 57.3 ± 0.8 kcal/mol
  O=NCOC(CC(F)(F)F)=S=O   barrier 63.8 ± 2.2 kcal/mol
  [O-]/[N+](O)=C\OC(=S)CC(F)(F)F   barrier 65.2 ± 0.8 kcal/mol

# CC(=S)OCB(O)O
  CC(=O)SCB(O)O   barrier 48.3 ± 0.6 kcal/mol
  CC1(S)OCB(O)O1   barrier 54.1 ± 0.6 kcal/mol
  C=C(S)OCB(O)O   barrier 64.0 ± 0.6 kcal/mol
  CC(=S)OB(O)CO   barrier 66.8 ± 0.6 kcal/mol
  CC=S.O=CB(O)O   barrier 73.2 ± 2.1 kcal/mol
  COC(C)=S.O=BO   barrier 76.2 ± 0.6 kcal/mol
  C[C]S.O=CB(O)O   barrier 92.6 ± 0.6 kcal/mol